Lowest calculated barriers found (gas phase, electronic energies; reactants and products apart; closed-shell steps only; machine-learned potential)

Reactant: CC1(P)C=CNOC1
Product: C/C(P)=C/C=N.C=O
Barrier: 1.46 ± 0.03 eV
Reaction energy: -0.32 ± 0.03 eV

Reactant: CC1(P)C=CNOC1
Product: CC1=CC=NOC1.P
Barrier: 2.48 ± 0.09 eV
Reaction energy: 0.51 ± 0.02 eV

Reactant: CC1(P)C=CNOC1
Product: C/C(=C/C=N)COP
Barrier: 2.58 ± 0.09 eV
Reaction energy: -1.38 ± 0.03 eV

---

Reactant: NN=C=C(C(=O)P)/C(O)=N/O
Product: [NH2+]=N/C=C(C([O-])=P)\C(O)=N\O
Barrier: 1.46 ± 0.09 eV
Reaction energy: 0.98 ± 0.09 eV

Reactant: NN=C=C(C(=O)P)/C(O)=N/O
Product: NN=C=C(C(O)=P)/C(O)=N/O
Barrier: 2.02 ± 0.03 eV
Reaction energy: 0.22 ± 0.03 eV

---

Reactant: C[C@]1(N=O)CCN[C@@]1(C)P
Product: CC(=P)NCC/C(C)=[NH+]/[O-]
Barrier: 1.55 ± 0.03 eV
Reaction energy: -0.18 ± 0.03 eV

Reactant: C[C@]1(N=O)CCN[C@@]1(C)P
Product: C[C@]12CCN[C@@]1(C)PN2O
Barrier: 1.88 ± 0.09 eV
Reaction energy: -0.54 ± 0.03 eV

Reactant: C[C@]1(N=O)CCN[C@@]1(C)P
Product: C=C1NCCC1(C)N=O.P
Barrier: 2.38 ± 0.03 eV
Reaction energy: 0.75 ± 0.03 eV

Reactant: C[C@]1(N=O)CCN[C@@]1(C)P
Product: C=NC(C)(P)C(C)(C)N=O
Barrier: 4.61 ± 0.03 eV
Reaction energy: 0.64 ± 0.03 eV

---

Reactant: C=[N+]1[BH2-]C1(C)N.CCBC=C=S
Product: C=[N+]1[BH-](S/C=C\BCC)C1(C)N
Barrier: 1.05 ± 0.04 eV
Reaction energy: -1.48 ± 0.04 eV

---

Reactant: CSC(CC(=O)N=C=O)ON
Product: CS[C@H]1C[C@](O)(N=C=O)NO1
Barrier: 1.71 ± 0.03 eV
Reaction energy: -0.09 ± 0.03 eV

Reactant: CSC(CC(=O)N=C=O)ON
Product: CSC1CC(O)=NC(=O)NO1
Barrier: 1.86 ± 0.03 eV
Reaction energy: -0.28 ± 0.03 eV

Reactant: CSC(CC(=O)N=C=O)ON
Product: CS/C=C/C(=O)N=C=O.NO
Barrier: 2.38 ± 0.03 eV
Reaction energy: 0.58 ± 0.03 eV

Reactant: CSC(CC(=O)N=C=O)ON
Product: CSC1CC(=O)NC(=O)NO1
Barrier: 2.63 ± 0.03 eV
Reaction energy: -0.88 ± 0.03 eV

Reactant: CSC(CC(=O)N=C=O)ON
Product: NOC1CC(O)=NC(=O)CS1
Barrier: 3.05 ± 0.04 eV
Reaction energy: 0.05 ± 0.03 eV

---

Reactant: BC[C@H]1C[C@H]1N
Product: BCC/C=C/N
Barrier: 3.05 ± 0.09 eV
Reaction energy: -0.41 ± 0.02 eV

---

Reactant: O=C(CO)S/C=C1/C=NC1
Product: O=C1S[C@H]([C@H]2C=NC2)[C@@H]1O
Barrier: 2.53 ± 0.03 eV
Reaction energy: -0.31 ± 0.03 eV

---

Reactant: N=C(N)O/C=C\ON
Product: N=C(N)NO/C=C\O
Barrier: 1.77 ± 0.02 eV
Reaction energy: -0.30 ± 0.03 eV

Reactant: N=C(N)O/C=C\ON
Product: N#CN.NOCC=O
Barrier: 1.88 ± 0.03 eV
Reaction energy: 0.52 ± 0.03 eV

Reactant: N=C(N)O/C=C\ON
Product: N=C=N.NO/C=C\O
Barrier: 2.45 ± 0.02 eV
Reaction energy: 0.88 ± 0.02 eV

---

Reactant: C=C[C@H](Cl)[C@@](C)(N)O
Product: C=CC(Cl)C(C)=O.N
Barrier: 1.82 ± 0.02 eV
Reaction energy: 0.56 ± 0.02 eV

Reactant: C=C[C@H](Cl)[C@@](C)(N)O
Product: C/C=C/Cl.CC(N)=O
Barrier: 1.93 ± 0.02 eV
Reaction energy: 0.02 ± 0.02 eV

Reactant: C=C[C@H](Cl)[C@@](C)(N)O
Product: C/C=C\Cl.CC(N)=O
Barrier: 1.99 ± 0.02 eV
Reaction energy: -0.01 ± 0.02 eV

Reactant: C=C[C@H](Cl)[C@@](C)(N)O
Product: C/C=C\Cl.CC(=N)O
Barrier: 2.20 ± 0.02 eV
Reaction energy: 0.45 ± 0.02 eV

Reactant: C=C[C@H](Cl)[C@@](C)(N)O
Product: C/C=C/Cl.CC(=N)O
Barrier: 2.48 ± 0.03 eV
Reaction energy: 0.48 ± 0.02 eV

Reactant: C=C[C@H](Cl)[C@@](C)(N)O
Product: C=C/C(Cl)=C(\C)N.O
Barrier: 2.55 ± 0.02 eV
Reaction energy: 0.48 ± 0.02 eV

Reactant: C=C[C@H](Cl)[C@@](C)(N)O
Product: C=CC(Cl)C(C)=N.O
Barrier: 2.62 ± 0.02 eV
Reaction energy: 0.71 ± 0.02 eV

Reactant: C=C[C@H](Cl)[C@@](C)(N)O
Product: C=CC(Cl)C(=C)N.O
Barrier: 2.64 ± 0.02 eV
Reaction energy: 0.80 ± 0.02 eV

Reactant: C=C[C@H](Cl)[C@@](C)(N)O
Product: C/C=C\Cl.C=C(N)O
Barrier: 2.81 ± 0.02 eV
Reaction energy: 1.02 ± 0.02 eV

Reactant: C=C[C@H](Cl)[C@@](C)(N)O
Product: C.C=CC(Cl)C(=N)O
Barrier: 4.37 ± 0.02 eV
Reaction energy: 0.54 ± 0.02 eV

---

Reactant: O=C1[C@H]2OCNN[Si@@H]12
Product: [O-]C1=COC[NH+]2N[SiH]12
Barrier: 0.28 ± 0.02 eV
Reaction energy: -0.05 ± 0.02 eV

Reactant: O=C1[C@H]2OCNN[Si@@H]12
Product: O=CC1=[SiH]NNCO1
Barrier: 2.03 ± 0.03 eV
Reaction energy: -1.02 ± 0.02 eV

Reactant: O=C1[C@H]2OCNN[Si@@H]12
Product: C=NN[Si@H]1C(=O)[C@H]1O
Barrier: 2.25 ± 0.02 eV
Reaction energy: -0.59 ± 0.02 eV

Reactant: O=C1[C@H]2OCNN[Si@@H]12
Product: O[C@@]12[C@H]3OCNN1[Si@H]32
Barrier: 2.82 ± 0.02 eV
Reaction energy: 1.12 ± 0.03 eV

---

Reactant: C/C=C/C(C)(CNC)OC
Product: C=O.CC/C=C(\C)CNC
Barrier: 2.25 ± 0.03 eV
Reaction energy: 0.54 ± 0.03 eV

---

Reactant: CP1OC1(Cl)C#N
Product: CP(Cl)C(=O)C#N
Barrier: 1.96 ± 0.02 eV
Reaction energy: -0.87 ± 0.02 eV

Reactant: CP1OC1(Cl)C#N
Product: C=POC(Cl)=C=N
Barrier: 2.29 ± 0.02 eV
Reaction energy: 1.28 ± 0.02 eV

Reactant: CP1OC1(Cl)C#N
Product: C=PC(O)(Cl)C#N
Barrier: 2.62 ± 0.02 eV
Reaction energy: 0.54 ± 0.02 eV

Reactant: CP1OC1(Cl)C#N
Product: CP1OC12N=C2Cl
Barrier: 2.73 ± 0.02 eV
Reaction energy: 1.72 ± 0.02 eV